Calculated reactions, lowest barriers found (electronic energies, gas phase; products apart; from a machine-learned potential)

reaction, barrier, reaction energy (eV)
C#CCCOC(=O)OCC(F)(F)F >> C#CC=C.O=C(O)OCC(F)(F)F  2.14 ± 0.04  0.62 ± 0.04
C#CCCOC(=O)OCC(F)(F)F >> C=C=CC(=O)OCC(F)(F)F.C=O  2.88 ± 0.04  0.98 ± 0.04
C#CCCOC(=O)OCC(F)(F)F >> OC1(OCC(F)(F)F)C=C=CCO1  3.20 ± 0.04  1.61 ± 0.04
C#CCCOC(=O)OCC(F)(F)F >> C#CCCOC(=O)OC=C(F)F.F  3.46 ± 0.04  1.51 ± 0.04
C#CCCOC(=O)OCC(F)(F)F >> FC(F)(F)COC1OC=C=CCO1  3.75 ± 0.04  1.80 ± 0.04
CN1CC=CC1S >> C[NH+]1CC=CC1[S-]  1.12 ± 0.02  0.65 ± 0.02
CN1CC=CC1S >> Cn1cccc1.S  1.15 ± 0.02  -0.31 ± 0.02
CN1CC=CC1S >> CN1CC[C@@H]2S[C@@H]21  2.38 ± 0.02  -0.37 ± 0.02
CN1CC=CC1S >> CN1C=C=CC1.S  2.46 ± 0.02  2.74 ± 0.02
CN1CC=CC1S >> C=CC(S)/C=N/C  2.69 ± 0.02  0.33 ± 0.02
CN1CC=CC1S >> SC1CC2CN1C2  3.23 ± 0.09  0.61 ± 0.02
C=CC(O)(S)CCC >> C=CC(=S)CCC.O  1.76 ± 0.02  0.33 ± 0.02
C=CC(O)(S)CCC >> C=CC(=O)CCC.S  1.93 ± 0.02  0.29 ± 0.02
C=CC(O)(S)CCC >> C/C=C(/O)S.C=CC  2.68 ± 0.02  0.95 ± 0.02
C=CC(O)(S)CCC >> C=C=C(O)CCC.S  2.78 ± 0.09  1.39 ± 0.02
C=CC(O)(S)CCC >> C=C.CCCC(O)=S  3.24 ± 0.03  0.38 ± 0.02
C=CC(O)(S)CCC >> C=C=C(S)CCC.O  3.32 ± 0.02  1.09 ± 0.02
C=CC(O)(S)CCC >> C=CC(O)=S.CCC  3.55 ± 0.03  0.25 ± 0.02
C=CC(O)(S)CCC >> C=C.CCCC(=O)S  3.81 ± 0.02  0.28 ± 0.02
CP(Cl)C(=N)OC=O >> CP(Cl)C(=O)NC=O  1.04 ± 0.02  -0.75 ± 0.02
CP(Cl)C(=N)OC=O >> CP(Cl)C(N)=O.[C-]#[O+]  1.29 ± 0.02  -0.52 ± 0.02
CP(Cl)C(=N)OC=O >> CP(OC=O)C(=N)Cl  1.42 ± 0.02  0.13 ± 0.02
CP(Cl)C(=N)OC=O >> C=PC(=N)OC=O.Cl  3.02 ± 0.02  1.80 ± 0.02
CS/C(C)=C\OC(=N)Cl >> CSC(C)C=O.N#CCl  2.11 ± 0.03  0.45 ± 0.03
CS/C(C)=C\OC(=N)Cl >> CSC1(C)COC(Cl)=N1  2.74 ± 0.03  -0.58 ± 0.03
NC(O)/C=C\CC(=S)Cl >> NC(=O)/C=C\CC(S)Cl  1.00 ± 0.03  -1.11 ± 0.03
NC(O)/C=C\CC(=S)Cl >> N.O=C/C=C\CC(=S)Cl  1.74 ± 0.03  0.36 ± 0.03
NC(O)/C=C\CC(=S)Cl >> Cl.NC(O)/C=C\C=C=S  2.12 ± 0.03  0.76 ± 0.03
NC(O)/C=C\CC(=S)Cl >> N=C/C=C\CC(=S)Cl.O  2.33 ± 0.03  0.40 ± 0.03
NC(O)/C=C\CC(=S)Cl >> N[C@@H](O)[C@H]1CC=C(Cl)S1  2.78 ± 0.03  -0.72 ± 0.03
C=C=C(C(=C)Cl)[SiH](C)S >> C=C(Cl)C#CC.C[SiH]=S  1.28 ± 0.03  1.19 ± 0.03
C=C=C(C(=C)Cl)[SiH](C)S >> C=C1CC(Cl)=C1[SiH](C)S  1.48 ± 0.03  -0.24 ± 0.03
C=C=C(C(=C)Cl)[SiH](C)S >> C=C=C=C(C)Cl.C[SiH]=S  1.51 ± 0.03  1.56 ± 0.03
C=C=C(C(=C)Cl)[SiH](C)S >> C#C/C(=C(\C)Cl)[SiH](C)S  2.21 ± 0.03  -0.10 ± 0.03
C=C=C(C(=C)Cl)[SiH](C)S >> C#CC(=C=C)[SiH](C)S.Cl  2.65 ± 0.03  1.29 ± 0.03
CCCC[C@@](C)([SiH3])[C@H](C)O >> C/C=C(/C)CCCC.O[SiH3]  1.70 ± 0.03  -0.57 ± 0.03
CCCC[C@@](C)([SiH3])[C@H](C)O >> CC=O.CCCCC(C)[SiH3]  3.73 ± 0.03  0.51 ± 0.03
CCCC[C@@](C)([SiH3])[C@H](C)O >> C=C.CC[C@@](C)([SiH3])[C@H](C)O  4.11 ± 0.09  1.08 ± 0.03
CCC(C)(CS)SC >> CCC(C)(C[S-])[SH+]C  1.99 ± 0.03  1.94 ± 0.02
CCC(C)(CS)SC >> CCC(C)(S)CSC  2.51 ± 0.03  -0.02 ± 0.02
CCC(C)(CS)SC >> C=C(CC)CS.CS  2.97 ± 0.03  0.97 ± 0.02
CCC(C)(CS)SC >> C=S.CCC(C)SC  3.38 ± 0.02  1.20 ± 0.02
CSCOC(=O)OCS >> C=S.CSCOC(=O)O  1.34 ± 0.03  0.74 ± 0.03
CSCOC(=O)OCS >> CSCOC1(O)OCS1  2.05 ± 0.03  1.20 ± 0.03
CSCOC(=O)OCS >> C=O.CSC(=O)OCS  2.49 ± 0.03  0.86 ± 0.03
CSCOC(=O)OCS >> CSCO.O=C1OCS1  2.61 ± 0.03  0.90 ± 0.03
CSCOC(=O)OCC=O >> CSCOC1(O)OC=CO1  2.14 ± 0.03  0.83 ± 0.03
CSCOC(=O)OCC=O >> CSCOC(=O)O/C=C/O  3.03 ± 0.03  0.46 ± 0.03
CSCOC(=O)OCC=O >> CSCOC1OCC(=O)O1  3.07 ± 0.03  0.04 ± 0.03
CSCOC(=O)OCC=O >> C=C=O.CSCOC(=O)O  3.17 ± 0.03  0.38 ± 0.03
CSCOC(=O)OCC=O >> CSCOC1(O)OCC1=O  3.54 ± 0.03  1.18 ± 0.03
C#CCOC(=O)OCc1ccccc1 >> C=C=COC(=O)OCc1ccccc1  1.93 ± 0.03  0.00 ± 0.02
C#CCOC(=O)OCc1ccccc1 >> C=C=CC(OC(=O)O)c1ccccc1  4.40 ± 0.02  -0.64 ± 0.03
C#CCOC(=O)OCc1ccccc1 >> C#CCOC(=O)OCC1=C=CC=CC1  4.84 ± 0.03  3.31 ± 0.03